Calculated reactions, lowest barriers found (electronic energies, gas phase; relative to separate molecules; closed-shell steps only)

C=C/C=C/OC.FCc1ccc(Cl)cc1

| product | barrier (kJ/mol) | reaction energy (kJ/mol) |
|---|---|---|
| CO[C@@H]1C=CC[C@@H]2C(CF)=CC=C(Cl)[C@@H]21 | 165 ± 5 | -17 ± 4 |
| C=C=C[C@@H](OC)[C@@H]1CC(CF)=CC=C1Cl | 284 ± 5 | 101 ± 4 |

C=C/C=C/OC.NCCF

| product | barrier (kJ/mol) | reaction energy (kJ/mol) |
|---|---|---|
| C/C=C\[C@@H](OC)[C@@H](F)CN | 249 ± 9 | -80 ± 3 |
| COC/C=C\CC(F)CN | 258 ± 9 | -76 ± 3 |

C=C/C=C/OC.FCS

| product | barrier (kJ/mol) | reaction energy (kJ/mol) |
|---|---|---|
| C/C=C\C(OC)SCF | 113 ± 3 | -73 ± 3 |
| COC/C=C\CSCF | 165 ± 3 | -70 ± 3 |
| C/C=C/C(OC)SCF | 165 ± 3 | -82 ± 3 |
| COC/C=C\CC(F)S | 245 ± 9 | -75 ± 3 |

C=C/C=C/OC.NCF

| product | barrier (kJ/mol) | reaction energy (kJ/mol) |
|---|---|---|
| C/C=C\C(NCF)OC | 180 ± 3 | -57 ± 3 |
| CO/C=C/CCNCF | 266 ± 3 | -44 ± 3 |

C=C/C=C/OC.OCF

| product | barrier (kJ/mol) | reaction energy (kJ/mol) |
|---|---|---|
| CO/C=C/C(C)OCF | 178 ± 3 | -72 ± 3 |
| C/C=C\[C@@H](OC)[C@@H](O)F | 202 ± 9 | -99 ± 3 |

C=C/C=C/OC.COCF

| product | barrier (kJ/mol) | reaction energy (kJ/mol) |
|---|---|---|
| C/C=C\C(COCF)OC | 255 ± 3 | -79 ± 3 |
| COC/C=C\CC(F)OC | 270 ± 9 | -76 ± 3 |
| CO/C=C/C(C)COCF | 334 ± 9 | -95 ± 3 |